Easiest reactions found, calculated (gas phase, no zero-point energy; products apart, ions in contact; closed-shell steps only; from a machine-learned potential, ±2 kJ/mol)

From CC[C@H](O)[C@H](C)Br
→ Br.C=CC(O)CC: activation energy 215 kJ/mol; ΔE = 103 kJ/mol
→ Br.C/C=C(/O)CC: activation energy 236 kJ/mol; ΔE = 82 kJ/mol
→ CC[C@@H](Br)[C@@H](C)O: activation energy 238 kJ/mol; ΔE = 0 kJ/mol
→ CCC(O)CCBr: activation energy 274 kJ/mol; ΔE = 10 kJ/mol
→ C/C=C/C(C)Br.O: activation energy 303 kJ/mol; ΔE = 58 kJ/mol
→ CC/C=C(\C)Br.O: activation energy 314 kJ/mol; ΔE = 66 kJ/mol
→ CC.CC(Br)C=O: activation energy 388 kJ/mol; ΔE = 70 kJ/mol
→ CCBr.CCC=O: activation energy 399 kJ/mol; ΔE = 68 kJ/mol

---

From CCC(CBr)CCC=N
→ Br.C=C(CC)CCC=N: activation energy 239 kJ/mol; ΔE = 77 kJ/mol
→ C=C(CC)CCC=[NH2+].[Br-]: activation energy 266 kJ/mol; ΔE = 40 kJ/mol
→ CCC(CBr)C/C=C/N: activation energy 382 kJ/mol; ΔE = -1 kJ/mol
→ C#N.CCC(CC)CBr: activation energy 424 kJ/mol; ΔE = 32 kJ/mol

---

From CC#C[C@H]1C[C@H]2C(=S)[C@@]2(N)O1
→ CC#CC1CC=C([S-])C(=[NH2+])O1: activation energy 31 kJ/mol; ΔE = -128 kJ/mol
→ CC#C[C@H](O)C[C@@H]1C(=N)C1=S: activation energy 254 kJ/mol; ΔE = 66 kJ/mol
→ CC1=C=CC[C@H]2C(=S)[C@@]2(N)O1: activation energy 263 kJ/mol; ΔE = 43 kJ/mol